Calculated reaction path (electronic energies, gas phase; ±0.06 eV)

C=C/C(O)=C(/Br)C1=NN1 → N=C1C(Br)=C(O)C2CN12

Start (Å)
C -1.9 -0.2 0.6
C -0.7 -0.6 1.1
C 0.6 0.0 0.9
O 1.4 0.1 2.0
C 1.1 0.5 -0.3
Br 2.8 1.2 -0.5
C 0.3 0.3 -1.5
N -0.8 0.0 -2.1
N 0.6 0.5 -2.9
H -1.9 0.7 -0.0
H -2.8 -0.7 0.9
H -0.7 -1.5 1.8
H 0.9 -0.1 2.8
H 1.0 -0.4 -3.2

Saddle point (Å), 0.66 eV above the start
C -1.7 -0.1 0.4
C -0.6 -0.6 1.0
C 0.6 0.1 1.0
O 1.5 0.2 2.1
C 1.0 0.6 -0.2
Br 2.7 1.4 -0.5
C 0.3 0.2 -1.4
N -0.9 -0.2 -1.5
N 0.8 0.2 -2.7
H -1.8 1.0 0.2
H -2.6 -0.6 0.3
H -0.7 -1.6 1.5
H 0.9 -0.1 2.8
H 0.6 -0.7 -3.2

Product (Å), -2.11 eV from the start
C -1.6 0.0 0.0
C -0.5 -0.7 0.7
C 0.7 0.0 1.0
O 1.2 0.3 2.2
C 1.3 0.5 -0.2
Br 2.8 1.5 -0.4
C 0.4 -0.0 -1.3
N -0.6 -0.8 -0.8
N 0.6 0.2 -2.5
H -1.5 1.1 -0.0
H -2.6 -0.4 0.0
H -0.7 -1.6 1.3
H 0.6 -0.1 2.8
H -0.1 -0.2 -3.1

Changing bonds at start, saddle and product (Å; atoms numbered as listed): N8-N9 1.69, 2.10, 2.41; C1-N8 2.92, 2.03, 1.47; C2-N8 3.27, 2.58, 1.47